Computed reactions and their energies (gas phase, no zero-point energy; products apart; ±0.4 kcal/mol)

{"reactant": "C/C=C/C(COC)OCC", "reactions_kcal_mol": [{"product": "CC/C=C\\COC.CC=O", "reaction_energy": 7.7, "type": "loss of acetaldehyde"}, {"product": "COC[C@H]1C[C@H](C)[C@@H](C)O1", "reaction_energy": -20.1}, {"product": "C/C=C/C(O)COC.C=C", "reaction_energy": 18.2, "type": "loss of ethylene"}, {"product": "CC=C=CCOC.CCO", "reaction_energy": 28.3, "type": "loss of ethanol"}, {"product": "CCC(C)CC(=O)COC", "reaction_energy": -20.7}]}